Calculated reactions (gas phase, electronic energies; relative to separate molecules; closed-shell steps only)

Start: CC#COC1=C(C)CN1

| product | barrier (kcal/mol) |
|---|---|
| C=C(C)C(=N)OC#CC | 28.5 ± 0.6 |
| C=C(C)C#N.CC=C=O | 70.6 ± 0.6 |

* * *

Start: NN/C(F)=C/S.O=C=C1C=NC1

| product | barrier (kcal/mol) |
|---|---|
| N/N=C(/F)C(S)/C(O)=C1\C=NC1 | 20.4 ± 0.9 |
| O=C=CC/N=C\NN/C(F)=C/S | 67.7 ± 0.8 |

* * *

Start: N=C/C(O)=C\S.NCC#CBr

| product | barrier (kcal/mol) |
|---|---|
| N=CC(O)(C=S)/C(Br)=C/CN | 25.6 ± 0.8 |

* * *

Start: CC(=O)OCS(=O)(Cl)=[O+]C(C)(C)C

| product | barrier (kcal/mol) |
|---|---|
| CC(=O)OC=S(O)(Cl)=[O+]C(C)(C)C | 72.5 ± 1.0 |

* * *

Start: C1CSSCO1.ClC(Br)=C1CC1

| product | barrier (kcal/mol) |
|---|---|
| Cl[C@H](Br)C1([C@H]2CSSCO2)CC1 | 85.9 ± 0.8 |
| Cl[C@H](Br)C1([C@@H]2CSSCO2)CC1 | 85.9 ± 0.8 |

* * *

Start: C/C=C(\Br)C1=CCC=C1

| product | barrier (kcal/mol) |
|---|---|
| C/C=C(\Br)C1=CC=CC1 | 29.7 ± 0.6 |
| C=C/C(Br)=C1/C=CCC1 | 71.4 ± 0.6 |

* * *

Start: CCN1C=C(O)CCO1

| product | barrier (kcal/mol) |
|---|---|
| C=C(O)/C=N/CC.C=O | 20.9 ± 0.6 |
| C=C(O)/C=N\CC.C=O | 35.3 ± 0.6 |
| C=C.OC1C=NOCC1 | 57.3 ± 0.7 |

* * *

Start: C=C(N(C)CO)C(C)(C)CO

| product | barrier (kcal/mol) |
|---|---|
| C/N=C(/C)C(C)(C)CO.C=O | 34.7 ± 0.8 |
| C=C(NC)C(C)(C)CO.C=O | 36.4 ± 0.8 |
| CN1COC1(C)C(C)(C)CO | 62.5 ± 0.8 |
| C=C(C(C)C)N(C)CO.C=O | 79.1 ± 0.8 |
| CC/C(=N/CO)C(C)(C)CO | 89.0 ± 0.8 |

* * *

Start: CC(C)SC1(C)CCO1

| product | barrier (kcal/mol) |
|---|---|
| C=C(C)SC(C)C.C=O | 48.9 ± 0.6 |
| C=C.CC(=O)SC(C)C | 63.3 ± 0.7 |
| CC(=S)CCOC(C)C | 70.3 ± 0.7 |
| C/C(=C/CO)SC(C)C | 90.9 ± 0.6 |

* * *

Start: C[C@]1(N)O[C@@H]1S

| product | barrier (kcal/mol) |
|---|---|
| CC(N)(S)C=O | 20.3 ± 0.4 |
| CC(=N)C(O)S | 24.1 ± 0.4 |
| CC(N)(O)C=S | 34.8 ± 0.4 |

* * *

Start: C[C@H](N=C=S)[C@@H](O)S

| product | barrier (kcal/mol) |
|---|---|
| CC(C=S)N=C=S.O | 40.7 ± 0.6 |
| C=CC(O)S.N#CS | 45.5 ± 0.6 |
| C[C@@H]1N=C(S)S[C@@H]1O | 46.1 ± 0.6 |
| C[C@@H]1N=C(S)O[C@H]1S | 47.2 ± 0.6 |
| C/C=C(/O)S.N#CS | 49.3 ± 0.6 |
| CC(C=O)N=C=S.S | 52.3 ± 0.6 |
| C[C@@H]1NC(=S)S[C@@H]1O | 57.2 ± 0.6 |

* * *

Start: C[C@]1(F)CC=CC[C@@H]1O

| product | barrier (kcal/mol) |
|---|---|
| C=CCCC(C)(F)C=O | 62.4 ± 0.6 |
| CC1=C(O)CC=CC1.F | 63.5 ± 0.6 |
| CC1(F)C=CC=CC1.O | 73.8 ± 0.6 |
| C[C@]1(F)C[C@H]2CC[C@@H]1O2 | 77.7 ± 0.7 |
| C[C@]1(F)CC[C@H]2C[C@@H]1O2 | 80.5 ± 0.6 |
| C=CCCC(O)C(=C)F | 89.5 ± 0.6 |
| CC(F)C/C=C\CC=O | 99.1 ± 0.6 |